Computed reactant, transition state and product (gas phase, no zero-point energy; ±3 kJ/mol)

C[C@H]1CC2=CCS[C@]21Cl → CC1CC2=C1SC=C2.Cl (loss of hydrogen chloride)

18
reactant, positions in Å
C 0.502 1.943 0.538
C -0.630 0.988 0.845
C -1.479 0.609 -0.420
C -0.613 -0.624 -0.506
C 0.183 -1.314 -1.315
C 1.331 -1.982 -0.601
S 1.467 -1.159 1.034
C -0.201 -0.518 0.925
Cl -1.354 -1.386 2.018
H 0.098 2.929 0.309
H 1.080 1.598 -0.319
H 1.180 2.034 1.384
H -1.208 1.312 1.707
H -1.436 1.295 -1.263
H -2.511 0.386 -0.162
H 0.096 -1.361 -2.392
H 2.269 -1.820 -1.130
H 1.188 -3.054 -0.475

18
transition state, 130 kJ/mol above the reactant
C 0.255 2.399 0.905
C -0.402 1.043 0.743
C -1.139 0.761 -0.625
C -0.151 -0.370 -0.840
C 0.256 -1.513 -1.442
C 1.146 -2.254 -0.536
S 1.742 -1.149 0.762
C 0.498 -0.121 0.383
Cl -1.321 -2.238 1.368
H -0.510 3.169 0.991
H 0.882 2.634 0.045
H 0.872 2.429 1.802
H -1.015 0.765 1.600
H -1.082 1.581 -1.338
H -2.162 0.413 -0.506
H -0.149 -1.980 -2.328
H 1.894 -2.930 -0.931
H 0.346 -2.764 0.125

18
product, -4 kJ/mol relative to the reactant
C 0.301 2.475 0.816
C -0.316 1.093 0.769
C -1.113 0.731 -0.547
C -0.100 -0.384 -0.746
C 0.377 -1.546 -1.407
C 1.450 -2.057 -0.713
S 1.859 -1.157 0.708
C 0.586 -0.066 0.381
Cl -1.624 -2.967 1.293
H -0.474 3.236 0.906
H 0.872 2.667 -0.092
H 0.973 2.576 1.666
H -0.901 0.893 1.668
H -1.102 1.522 -1.296
H -2.137 0.400 -0.371
H -0.002 -1.989 -2.315
H 2.048 -2.916 -0.974
H -0.733 -2.636 0.431

Changing bonds at start, saddle and product (Å; atoms numbered as listed): C6-H18 1.09, 1.16, 2.53; C8-Cl9 1.81, 2.96, 3.76; Cl9-H18 3.93, 2.14, 1.28